Calculated barriers (gas phase, no zero-point energy; relative to separate molecules; ±0.03 eV)

BrC/C=C/CBr.SNNC#CCl

| product | barrier (eV) | kind |
|---|---|---|
| SNN/C=C(\Cl)C(/C=C/Br)CBr | 1.47 | addition |

BrC12C=C1N2.CC#COCO

| product | barrier (eV) | kind |
|---|---|---|
| C/C([C]OCO)=C1/C=C(Br)N1 | 0.50 |  |

CN(C)C(=O)/N=C(\F)C=O

| product | barrier (eV) | kind |
|---|---|---|
| C=NC.O=C=NC(F)C=O | 2.15 |  |
| C/N=C(/F)C=O.CN=C=O | 3.90 |  |

CC(C)COC#CN(N)PN

| product | barrier (eV) | kind |
|---|---|---|
| CC(C)COC=C=NN.N=P | 1.30 |  |
| C=C(C)C.NPN(N)C=C=O | 1.50 |  |
| CC(C)COC(=C=NN)PN | 2.11 | [1,3] shift of a group |
| CC(C)COC#C/N=P\N.N | 2.21 | loss of ammonia |
| CC(C)COC#CN([NH3+])[P-]N | 2.29 | [1,3] hydrogen shift |
| C[C@H]1CO[C@H]([C]N(N)PN)C1 | 2.67 |  |